Calculated reactions, lowest barriers found (gas phase, no zero-point energy; machine-learned potential, ±0.8 kcal/mol)

reaction, barrier, reaction energy (kcal/mol)
CCO[C@@]1(S)OCO[C@@H](N)O1>>CCOC(=S)OC(N)OCO  40  -6